Computed reactions, easiest found (gas phase, no zero-point energy; relative to separate molecules; products apart, ions in contact; closed-shell steps only; machine-learned potential)

# CPNCO.O=C=C=NCS
* C[P-]NCO.[O+]#C/C=N\CS, reaction energy +5.2 ± 2.1 kcal/mol; barrier 10.3 ± 0.8 kcal/mol
* [O-]C(=C=[NH+]CS)CPNCO, reaction energy -28.7 ± 0.8 kcal/mol; barrier 29.7 ± 0.8 kcal/mol
* O=C/C(CPNCO)=N/CS, reaction energy -54.2 ± 0.8 kcal/mol; barrier 37.3 ± 2.2 kcal/mol
# CC1([C@@H](Cl)[C@]2(C)NO2)CC1
* CNC(=O)C(Cl)C1(C)CC1, reaction energy -59.6 ± 0.7 kcal/mol; barrier 44.5 ± 2.1 kcal/mol
* C=C(NO)C(Cl)C1(C)CC1, reaction energy -0.9 ± 0.7 kcal/mol; barrier 68.4 ± 0.7 kcal/mol
# CNC=C(N)N.N#CC(=O)CS
* CN[C@@H](C(=N)N)[C@@](O)(C#N)CS, reaction energy -26.3 ± 0.8 kcal/mol; barrier 10.1 ± 0.8 kcal/mol
* C/N=C/C(N)(N)OC(C#N)CS, reaction energy -17.6 ± 0.8 kcal/mol; barrier 19.6 ± 0.8 kcal/mol
* CN/C=C(/N)NC(O)(C#N)CS, reaction energy -14.8 ± 0.9 kcal/mol; barrier 29.3 ± 0.9 kcal/mol
* CN/C=C(\N)NC(=O)C#N.CS, reaction energy -11.1 ± 0.8 kcal/mol; barrier 69.2 ± 0.8 kcal/mol